Isomers by computed energy, kcal/mol (electronic energies, gas phase; best shapes found; ±0.6 kcal/mol)

isomer,energy
COP1NCCOC1C,0.0
C=CNP(OC)C(C)O,3.0
C/C=N/P(OC)C(C)O,4.1

---

isomer,energy
CC(=N)C(O)P,0.0
C=C(N)C(O)P,6.6
C[C@@]1(N)O[C@@H]1P,13.5

---

isomer,energy
CC(=O)NC1=CC(=O)OC1=O,0.0
C/C(O)=N\C1=CC(=O)OC1=O,13.8
CC(=O)/N=C1/CC(=O)OC1=O,18.6
CC(=O)/N=C(\C=C=O)C(=O)O,27.0

---

isomer,energy
C[C@@H](CN)O[Si@@H](C)O,0.0
CC(C)OC[SiH](N)O,20.1
CC(CN)OC[SiH2]O,52.5
CC(CN)[O+](C)[SiH2][O-],71.7